Isomers, calculated energies in kJ/mol (electronic energies, gas phase; best shapes found; ±3 kJ/mol)

N[SiH]1CC=C(CCCl)S1 < ClCCC1=CC[SiH2]NS1 < N[SiH2]/C=C\C(=S)CCCl < N=[SiH]CCC(=S)CCCl
0, 167, 179, 263

N=Cc1conc1S < [NH2+]=Cc1conc1[S-] < N=Cc1co[nH]c1=S < N=CC1(C=O)N=C1S
0, 28, 39, 66